Computed reactions and their energies (electronic energies, gas phase; products apart; machine-learned potential, ±0.3 kcal/mol)

Start: C=C(C)[C@@H]1OC[C@H]1O
* CC(C)=COCC=O, reaction energy -9.5 kcal/mol
* C=C(C)C=O.C=CO, reaction energy -0.5 kcal/mol  (retro-[2+2] cycloaddition)
* C=C(C)C1=CCO1.O, reaction energy 12.0 kcal/mol  (loss of water)
* C=C(C)COCC=O, reaction energy -6.0 kcal/mol
* C=C(C)C1C=CO1.O, reaction energy 17.1 kcal/mol  (loss of water)
* C=C(C)C(C=O)OC, reaction energy -7.2 kcal/mol